[3+2] cycloaddition, calculated (electronic energies, gas phase; relative to separate molecules; closed-shell steps only; from a machine-learned potential)

barrier, reaction energy in kcal/mol
C=[O+][O-].CC(C)CC(=O)F → CC(C)CC1(F)OCOO1: -3.9 ± 0.7, -44.5 ± 0.7
C=[N+](C)[O-].CC(=O)F → CN1COC(C)(F)O1: 10.8 ± 0.6, -14.2 ± 0.6
O=C(F)CCc1ccccc1.O=[O+][O-] → O=C(F)CCC1=C[C@H]2OOO[C@H]2C=C1: 13.7 ± 1.0, -21.8 ± 1.1
C=[N+]=[N-].CC(=O)F → CC1(F)N=NCO1: 25.3 ± 0.5, -14.3 ± 0.5
O=C(F)CCl.[N-]=[N+]=N → FC1(CCl)NN=NO1: 26.4 ± 0.6, 8.2 ± 0.6
CN=[N+]=[N-].O=C(F)Cc1ccc(C(F)(F)F)cc1 → CN1N=N[C@H]2C=C(CC(=O)F)C=C[C@]21C(F)(F)F: 31.7 ± 1.3, 5.7 ± 1.3
CS(=O)CC(=O)F.O=[N+]([O-])O → CS(=O)CC1(F)OON(O)O1: 61.9 ± 0.8, 59.7 ± 0.8